Loss of hydrogen fluoride, calculated (gas phase, no zero-point energy; products apart; closed-shell steps only; ±0.7 kcal/mol)

barrier, reaction energy in kcal/mol
- CC[C@H](OCS)O[C@@H](C)F → C=COC(CC)OCS.F: 48.3, 23.2
- FC(Cl)=C=C1CCCNS1 → ClC#CC1=CCCNS1.F: 61.3, 11.6
- C[C@H](F)C[C@@H](C)OCF → C/C=C/C(C)OCF.F: 60.5, 16.2
- C=N/N=C(/CC)CC(C)(C)F → C=N/N=C(/CC)CC(=C)C.F: 57.4, 17.7
- O=C(O)[SiH2]CF → C=[SiH]C(=O)O.F: 70.2, 24.1